Calculated reaction energies (electronic energies, gas phase; reactants and products apart; from a machine-learned potential, ±2 kJ/mol)

**C[C@H]1S[C@]1(N)O.N=CNCPS**
* C[C@@H](S[C@H](N)NCPS)C(=N)O, reaction energy -77 kJ/mol


**S=C1OCC2CPN12**
* C1OC2=NC1CPS2, reaction energy 68 kJ/mol  ([1,3] shift of a group)
* S[C@]12OC[C@@H]3CP1N32, reaction energy 89 kJ/mol
* CC12C[PH]1=N2.O=C=S, reaction energy -28 kJ/mol
* O=CC1CPN1C=S, reaction energy 22 kJ/mol


**FCC#CC(P)CCl**
* FCC(P)=C=CCCl, reaction energy -15 kJ/mol  ([1,3] shift of a group)
* C=C(P)C#CCF.Cl, reaction energy 61 kJ/mol  (loss of hydrogen chloride)
* C=CC#CCF.PCl, reaction energy 37 kJ/mol
* FC/C=C1/PC1CCl, reaction energy -44 kJ/mol
* C=C=C=C(P)CCl.F, reaction energy 63 kJ/mol  (loss of hydrogen fluoride)
* C=C=C=CCCl.FP, reaction energy 46 kJ/mol
* C#CCF.P=CCCl, reaction energy 112 kJ/mol